Computed activation energies (gas phase, no zero-point energy)

{"reactant": "O=[N+]([O-])OCBr", "reactions_kj_mol": [{"product": "C=O.O=[N+]([O-])Br", "barrier": 149, "error": 2, "type": "loss of formaldehyde"}, {"product": "O=CBr.O=NO", "barrier": 169, "error": 2}, {"product": "C=O.O=NOBr", "barrier": 171, "error": 9, "type": "loss of formaldehyde"}]}